Calculated reactions, lowest barriers found (gas phase, electronic energies; products apart; ±2 kJ/mol)

Start: C=C1N[C@H](F)O[C@H]1F
- C=C1N=COC1F.F: Ea = 173 kJ/mol; ΔE 41 kJ/mol  (loss of hydrogen fluoride)
- C=C(F)C(F)OC=N: Ea = 263 kJ/mol; ΔE 67 kJ/mol
- FC[C-]1[NH+]=COC1F: Ea = 264 kJ/mol; ΔE 163 kJ/mol  ([1,4] shift of a group)
- CC1=N[C@H](F)O[C@H]1F: Ea = 306 kJ/mol; ΔE -27 kJ/mol  ([1,3] hydrogen shift)
- C=C(NC=O)C(F)F: Ea = 313 kJ/mol; ΔE -22 kJ/mol
- N=C1CC1F.O=CF: Ea = 316 kJ/mol; ΔE 197 kJ/mol
- C[C-]1[NH+]=C(F)OC1F: Ea = 352 kJ/mol; ΔE 178 kJ/mol  ([1,4] hydrogen shift)